Calculated reaction path (gas phase, electronic energies; from a machine-learned potential, ±0.03 eV)

C/C=C(/O)C1(N)OCNO1 → C/C=C(/O)C(=N)ONCO

Reactant (Å):
C -1.566 -1.369 -1.594
C -1.347 -1.606 -0.133
C -0.503 -0.942 0.655
O -0.385 -1.260 1.976
C 0.420 0.171 0.185
N 1.446 -0.203 -0.761
O 1.081 0.752 1.289
C 0.921 2.176 1.129
N 0.462 2.368 -0.221
O -0.372 1.214 -0.363
H -1.293 -2.249 -2.180
H -2.620 -1.172 -1.792
H -1.010 -0.512 -1.968
H -1.930 -2.386 0.342
H 0.181 -0.589 2.374
H 2.219 -0.621 -0.259
H 1.091 -0.888 -1.415
H 1.875 2.669 1.293
H 0.165 2.521 1.829
H 1.245 2.178 -0.848

Transition state (Å), 1.86 eV above it:
C -1.845 -1.414 -1.928
C -1.648 -1.635 -0.462
C -0.776 -0.959 0.278
O -0.569 -1.131 1.613
C 0.174 0.074 -0.197
N 1.402 -0.232 -0.599
O 1.606 0.721 1.664
C 1.303 2.023 1.490
N 0.761 2.327 0.112
O -0.254 1.289 -0.067
H -1.645 -2.326 -2.490
H -2.871 -1.120 -2.144
H -1.188 -0.633 -2.312
H -2.248 -2.382 0.041
H 0.159 -0.527 1.896
H 2.011 0.225 0.164
H 1.534 -1.231 -0.657
H 2.162 2.710 1.534
H 0.534 2.385 2.184
H 1.476 2.085 -0.575

Product (Å), at 0.16 eV:
C -1.705 -1.714 -2.024
C -1.591 -1.741 -0.534
C -0.846 -0.914 0.202
O -0.852 -0.978 1.566
C 0.058 0.129 -0.342
N 1.061 -0.015 -1.105
O 1.666 0.869 1.962
C 1.381 2.185 1.512
N 0.822 2.275 0.185
O -0.265 1.340 0.174
H -1.367 -2.655 -2.460
H -2.744 -1.580 -2.325
H -1.123 -0.908 -2.465
H -2.180 -2.469 0.009
H -0.168 -0.387 1.908
H 2.374 0.505 1.423
H 1.158 -0.989 -1.368
H 2.273 2.815 1.512
H 0.655 2.574 2.220
H 1.474 1.908 -0.508

Changing bonds at start, saddle and product (Å; atoms numbered as listed): C5–O7 1.41, 2.44, 2.91; N6–H16 1.01, 1.08, 2.90; O7–H16 2.36, 1.63, 0.96